Computed reactant, transition state and product (electronic energies, gas phase; ±2 kJ/mol)

CCN(C)C(C)(N)Cl → CCN(C)C(C)=[NH2+].[Cl-] (dissociation)

Start (Å)
C 1.9 -1.3 0.3
C 1.0 -0.5 -0.6
N -0.4 -0.5 -0.2
C -1.2 -0.9 -1.4
C -0.8 0.6 0.5
C 0.1 1.0 1.7
N -1.0 1.8 -0.4
Cl -2.5 0.2 1.2
H 2.9 -1.3 -0.1
H 1.6 -2.4 0.3
H 1.9 -1.0 1.3
H 1.1 -0.9 -1.6
H 1.4 0.5 -0.7
H -1.1 -0.2 -2.2
H -2.3 -0.9 -1.1
H -0.9 -1.9 -1.7
H -0.4 1.8 2.2
H 0.1 0.1 2.3
H 1.1 1.3 1.3
H -1.3 2.6 0.2
H -1.6 1.6 -1.1

Saddle point (Å), 32 kJ/mol above the start
C 2.0 -1.0 0.4
C 1.0 -0.8 -0.8
N -0.3 -0.3 -0.5
C -1.1 -0.3 -1.7
C -0.8 0.5 0.5
C -0.0 0.6 1.8
N -1.2 1.8 0.1
Cl -2.5 -0.4 1.2
H 2.9 -1.5 -0.0
H 1.7 -1.6 1.2
H 2.4 -0.0 0.7
H 0.9 -1.8 -1.2
H 1.5 -0.2 -1.6
H -0.8 0.5 -2.5
H -2.1 -0.2 -1.5
H -1.0 -1.3 -2.2
H -0.6 1.2 2.5
H 0.2 -0.4 2.2
H 0.9 1.2 1.6
H -1.7 2.2 0.8
H -1.7 1.8 -0.8

Product (Å), -27 kJ/mol from the start
C 2.2 -1.0 -0.0
C 0.7 -1.2 -0.3
N -0.0 0.1 -0.5
C -0.4 0.4 -1.9
C -0.7 0.6 0.5
C -0.3 0.4 1.9
N -1.5 1.7 0.2
Cl -2.5 -1.1 0.6
H 2.7 -1.9 0.1
H 2.3 -0.4 0.9
H 2.7 -0.4 -0.8
H 0.2 -1.7 0.4
H 0.6 -1.7 -1.3
H -0.5 1.5 -2.0
H -1.4 -0.1 -2.1
H 0.3 -0.0 -2.6
H -1.1 0.6 2.5
H 0.1 -0.6 2.1
H 0.6 1.1 2.1
H -2.1 1.9 1.0
H -2.0 1.7 -0.6

Changing bonds at start, saddle and product (Å; atoms numbered as listed): C5–Cl8 1.88, 2.08, 2.56